Calculated relative energies of isomers, kcal/mol (gas phase, electronic energies; best shapes found)

| isomer | energy |
|---|---|
| N[C@@H]1S[C@@H]1/C=C\CO | 0 |
| NC(S)C=C=CCO | 18 ± 1 |
| [NH3+]C([S-])C=C=CCO | 36 ± 1 |

| isomer | energy |
|---|---|
| CC1=NC(C)NC1 | 0 |
| C=C1CNC(C)N1 | 9 ± 1 |
| C/C=N\C(C)C=N | 18 ± 1 |

| isomer | energy |
|---|---|
| S=C1CC2(CN2)O1 | 0 |
| NCC1=CC(=S)O1 | 0 |
| SC1=CC2(CN2)O1 | 23 ± 1 |
| C=C([S-])OC1=[NH+]C1 | 68 ± 2 |

| isomer | energy |
|---|---|
| CC1=CC(=N)CCN1 | 0 |
| CC1=C=C(N)CCN1 | 43 ± 1 |
| CC1C2=C(N)CCN21 | 58 ± 1 |